Calculated reactions (gas phase, electronic energies; relative to separate molecules; closed-shell steps only; machine-learned potential)

Reactant: CCC1=C=C[C@H](N)[C@@H](S)C1=O
Product: C#C/C(CC)=C(/O)[C@@H]1S[C@H]1N
Barrier: 29.3 ± 0.8 kcal/mol

Reactant: CCC1=C=C[C@H](N)[C@@H](S)C1=O
Product: CC[C@@]12C=C[C@H](N)[C@@H](S1)C2=O
Barrier: 58.6 ± 0.8 kcal/mol

Reactant: CCC1=C=C[C@H](N)[C@@H](S)C1=O
Product: CCC1=C=CC(N)C(S)=C1O
Barrier: 70.9 ± 0.8 kcal/mol

Reactant: CCC(PS)C(C)C
Product: CCCC(C)C.P=S
Barrier: 62.2 ± 0.6 kcal/mol

Reactant: CCC(PS)C(C)C
Product: CC.CC(C)/C=P\S
Barrier: 84.6 ± 0.6 kcal/mol

Reactant: CCC(PS)C(C)C
Product: CCCP(S)C(C)C
Barrier: 119.9 ± 2.1 kcal/mol

Reactant: C=C=C1[C@H](C)CCN[C@@]1(C)S
Product: C=C=C1[C@H](C)CC[NH2+][C@@]1(C)[S-]
Barrier: 39.6 ± 0.8 kcal/mol

Reactant: C=C=C1[C@H](C)CCN[C@@]1(C)S
Product: C=C[C@]12[C@H](C)CCN1[C@@]2(C)S
Barrier: 76.1 ± 0.8 kcal/mol

Reactant: C=C=C1[C@H](C)CCN[C@@]1(C)S
Product: C.C=C=C1C(S)=NCCC1C
Barrier: 109.6 ± 0.8 kcal/mol

Reactant: C=C=C1[C@H](C)CCN[C@@]1(C)S
Product: C=C=C(C(C)C)C(C)(S)N=C
Barrier: 117.1 ± 0.8 kcal/mol

Reactant: C=NO/C(C)=C/C
Product: C#N.CCC(C)=O
Barrier: 23.6 ± 0.6 kcal/mol

Reactant: C=NO/C(C)=C/C
Product: C=NC(C)C(C)=O
Barrier: 28.8 ± 2.1 kcal/mol

Reactant: C=NO/C(C)=C/C
Product: C=C=CC.CN=O
Barrier: 74.4 ± 0.5 kcal/mol

Reactant: CON(C)C(O)CO
Product: CNOC.O=CCO
Barrier: 49.5 ± 0.6 kcal/mol

Reactant: CON(C)C(O)CO
Product: C/N=C(\O)CO.CO
Barrier: 62.8 ± 0.6 kcal/mol

Reactant: CC(=O)N(SS)C(N)S
Product: C/C(O)=N\SS.NC=S
Barrier: 24.7 ± 0.6 kcal/mol

Reactant: CC(=O)N(SS)C(N)S
Product: CC(=O)N(C=N)SS.S
Barrier: 34.9 ± 0.6 kcal/mol

Reactant: CC(=O)N(SS)C(N)S
Product: C/C(O)=N/SS.NC=S
Barrier: 41.0 ± 0.6 kcal/mol

Reactant: OC(Cl)C1=C(Br)CCN1
Product: Cl.O=CC1=C(Br)CCN1
Barrier: 29.6 ± 0.6 kcal/mol

Reactant: OC(Cl)C1=C(Br)CCN1
Product: Cl.O=CC1=NCCC1Br
Barrier: 44.0 ± 0.7 kcal/mol

Reactant: CC1=C[C@H]2N[C@@H]2CC1
Product: CC1=C[CH-][NH+]=CCC1
Barrier: 18.9 ± 0.6 kcal/mol

Reactant: C/C(O)=C\C(=O)C(C)(C)C
Product: C=C(O)/C=C(\O)C(C)(C)C
Barrier: 29.2 ± 0.4 kcal/mol

Reactant: C/C(O)=C\C(=O)C(C)(C)C
Product: CC(=O)CC(=O)C(C)(C)C
Barrier: 52.9 ± 0.4 kcal/mol

Reactant: C/C(O)=C\C(=O)C(C)(C)C
Product: CC(C)(C)C1=CC(O)CO1
Barrier: 78.0 ± 0.5 kcal/mol

Reactant: C/C(O)=C\C(=O)C(C)(C)C
Product: CC#CC(=O)C(C)(C)C.O
Barrier: 82.3 ± 0.4 kcal/mol

Reactant: C/C(O)=C\C(=O)C(C)(C)C
Product: C=C(O)C=C=O.CC(C)C
Barrier: 85.3 ± 0.4 kcal/mol

Reactant: C/C(O)=C\C(=O)C(C)(C)C
Product: C.CC(C)(C)C(=O)C=C=O
Barrier: 86.9 ± 0.4 kcal/mol

Reactant: C/C(O)=C\C(=O)C(C)(C)C
Product: C/C(O)=C\C=O.C=C(C)C
Barrier: 88.1 ± 0.4 kcal/mol

Reactant: C/C(O)=C\C(=O)C(C)(C)C
Product: C[C@H](O)[C@H]1CC(C)(C)C1=O
Barrier: 101.4 ± 0.6 kcal/mol

Reactant: OCC1=CC(NO)=NC1(F)S
Product: OCC1(F)C=C(NO)N=C1S
Barrier: 28.5 ± 0.8 kcal/mol

Reactant: OCC1=CC(NO)=NC1(F)S
Product: OCC1=CC(NO)=[NH+]C1(F)[S-]
Barrier: 30.2 ± 0.8 kcal/mol

Reactant: OCC1=CC(NO)=NC1(F)S
Product: F.OCC1=CC(NO)=NC1=S
Barrier: 37.4 ± 0.8 kcal/mol

Reactant: OCC1=CC(NO)=NC1(F)S
Product: OCC1=C/C(=N/O)N=C1F.S
Barrier: 56.6 ± 2.2 kcal/mol

Reactant: O=C(P)C1=CCN1O
Product: C=C/C(=N/O)C(=O)P
Barrier: 21.0 ± 0.6 kcal/mol

Reactant: O=C(P)C1=CCN1O
Product: C=C/C(=N\O)C(=O)P
Barrier: 43.8 ± 0.6 kcal/mol

Reactant: O=C(P)C1=CCN1O
Product: OC(=P)C1=CCN1O
Barrier: 45.9 ± 0.6 kcal/mol

Reactant: O=C(P)C1=CCN1O
Product: O=C(P)C1=NCC1O
Barrier: 50.2 ± 0.6 kcal/mol

Reactant: O=C(P)C1=CCN1O
Product: O=NCC=C=C(O)P
Barrier: 50.7 ± 0.6 kcal/mol

Reactant: O=C(P)C1=CCN1O
Product: O.O=C(P)C1=NC=C1
Barrier: 54.5 ± 2.1 kcal/mol

Reactant: C=C(F)C1CC1.NC(F)C(=O)Cl
Product: CC(F)(O/C(Cl)=C(/N)F)C1CC1
Barrier: 43.4 ± 0.8 kcal/mol

Reactant: C=C(F)C1CC1.NC(F)C(=O)Cl
Product: N[C@H](F)[C@@H](Cl)OCC(F)=C1CC1
Barrier: 54.8 ± 0.8 kcal/mol